Computed reactions, easiest found (gas phase, no zero-point energy; reactants and products apart; closed-shell steps only)

From C/C=C(/CO)CCC

| product | barrier (kJ/mol) | reaction energy (kJ/mol) |
|---|---|---|
| C=C.C=C(CC)CO | 260 ± 1 | 113 ± 1 |
| CCCC1(CC)CO1 | 287 ± 1 | 35 ± 1 |

---

From C/C(=C/C(=O)Cl)C(O)(O)F

| product | barrier (kJ/mol) | reaction energy (kJ/mol) |
|---|---|---|
| CC1=CC(=O)OC1(O)F.Cl | 115 ± 3 | -15 ± 3 |
| C/C(=C/C(=O)Cl)C(=O)O.F | 138 ± 3 | 5 ± 3 |
| CC(=C=C=O)C(O)(O)F.Cl | 197 ± 3 | 181 ± 3 |
| C/C(=C/C(=O)Cl)C(=O)F.O | 229 ± 3 | 36 ± 3 |
| C[C@]1(CC(=O)Cl)O[C@@]1(O)F | 300 ± 3 | 66 ± 3 |
| CC(=C=C(O)Cl)C(O)(O)F | 339 ± 3 | 148 ± 3 |

---

From C1=NPCO1.OCC12[CH-][S+]1O2

| product | barrier (kJ/mol) | reaction energy (kJ/mol) |
|---|---|---|
| OCC1(P2COC=N2)CSO1 | 151 ± 3 | -127 ± 3 |

---

From CO[C@H]1C[C@@H]1[SiH2]N

| product | barrier (kJ/mol) | reaction energy (kJ/mol) |
|---|---|---|
| CO/C(C)=C/[SiH2]N | 284 ± 9 | -67 ± 2 |
| COC1CC1.N=[SiH2] | 326 ± 2 | 226 ± 2 |
| CO.N[SiH2]C1C=C1 | 346 ± 2 | 191 ± 2 |

---

From CC(C)OC(F)=C=O

| product | barrier (kJ/mol) | reaction energy (kJ/mol) |
|---|---|---|
| C=CC.O=CC(=O)F | 126 ± 3 | -69 ± 2 |

---

From NSCC(=O)C#CSO

| product | barrier (kJ/mol) | reaction energy (kJ/mol) |
|---|---|---|
| NSCC(=O)C(O)=C=S | 235 ± 3 | -103 ± 3 |
| NSCC(=O)C=C=S=O | 245 ± 3 | -8 ± 3 |